Calculated reactions, lowest barriers found (gas phase, electronic energies; reactants and products apart; closed-shell steps only)

# N=CC1CC(=C=O)C1=O

| product | barrier (eV) | reaction energy (eV) | kind |
|---|---|---|---|
| O=C=C1CC=CNC1=O | 1.67 ± 0.03 | -1.37 ± 0.03 | [3,3] sigmatropic shift |
| C=C1C(=O)C=CNC1=O | 2.05 ± 0.03 | -1.76 ± 0.03 | [3,3] sigmatropic shift |
| C=C1C(=O)O/C1=C/C=N | 2.18 ± 0.09 | -0.07 ± 0.03 | [3,3] sigmatropic shift |
| N=CC(=C=O)CC=C=O | 3.16 ± 0.03 | 0.10 ± 0.03 |  |
| C=C1C(=O)O/C1=C\C=N | 3.68 ± 0.03 | 0.01 ± 0.03 | [3,3] sigmatropic shift |

# CCC(=O)/C(CN)=C(\C)F

| product | barrier (eV) | reaction energy (eV) | kind |
|---|---|---|---|
| C=C(F)/C(CN)=C(\O)CC | 1.33 ± 0.03 | 0.47 ± 0.03 | [1,5] hydrogen shift |
| C=C(F)C(=C)C(=O)CC.N | 2.72 ± 0.03 | 0.68 ± 0.03 | loss of ammonia |
| C/C=C(O)/C(CN)=C(\C)F | 3.06 ± 0.03 | 0.47 ± 0.03 | [1,3] hydrogen shift |
| C=C(F)C(=C=O)CN.CC | 3.76 ± 0.03 | 1.30 ± 0.03 | loss of ethane |

# C=C(S)NO.O=c1ccs[nH]1

| product | barrier (eV) | reaction energy (eV) | kind |
|---|---|---|---|
| CC(=S)NO.Oc1ccsn1 | 0.19 ± 0.03 | -1.04 ± 0.03 |  |
| O=C1NSCC1CC(=S)NO | 1.10 ± 0.03 | -1.45 ± 0.03 | addition |

# C=C(O)C1(C=O)CC=C1C

| product | barrier (eV) | reaction energy (eV) | kind |
|---|---|---|---|
| C=C/C(C)=C(\C=O)C(=C)O | 0.93 ± 0.02 | -0.31 ± 0.02 | ring opening |
| C=C=O.CC1=C(C=O)CC1 | 2.07 ± 0.02 | 0.66 ± 0.02 | loss of ketene |
| CC(=O)C1(C=O)CC=C1C | 2.62 ± 0.02 | -0.42 ± 0.02 | [1,3] hydrogen shift |
| C[C@@]1(O)[C@@]2(C)C=C[C@@]12C=O | 3.05 ± 0.02 | 0.64 ± 0.02 |  |

# CO[C@@H]1OC=C(C)[C@H]1O

| product | barrier (eV) | reaction energy (eV) | kind |
|---|---|---|---|
| COC(O)/C=C(/C)C=O | 2.64 ± 0.02 | 0.07 ± 0.02 |  |
| CO[C@H]1O[C@@H]1[C@@H](C)C=O | 2.96 ± 0.02 | 0.74 ± 0.02 |  |
| CO.Cc1cocc1O | 3.00 ± 0.02 | 0.39 ± 0.02 | loss of methanol |
| CO/C=C(/O)C(C)C=O | 3.27 ± 0.02 | 0.32 ± 0.02 |  |
| CO[C@@H]1OC[C@@]2(C)O[C@@H]12 | 3.27 ± 0.02 | 0.48 ± 0.02 |  |
| COC/C(O)=C(/C)C=O | 3.37 ± 0.02 | -0.05 ± 0.02 |  |
| CO/C=C(/C)C(O)C=O | 3.62 ± 0.02 | 0.26 ± 0.02 |  |

# C=C(SC)C(C=S)CO

| product | barrier (eV) | reaction energy (eV) | kind |
|---|---|---|---|
| C=C(/C=C/S)SC.C=O | 1.58 ± 0.03 | 0.83 ± 0.03 | loss of formaldehyde |
| C=O.CS/C(C)=C\C=S | 1.90 ± 0.03 | 0.59 ± 0.03 | loss of formaldehyde |
| C=C(SC)/C(=C/S)CO | 2.22 ± 0.03 | -0.05 ± 0.03 |  |

# CC(O)/C=N/O.S=C(Cl)N1CO1

| product | barrier (eV) | reaction energy (eV) | kind |
|---|---|---|---|
| C[C@@H](O)[C@H](N=O)[C@@](S)(Cl)N1CO1 | 1.56 ± 0.04 | 0.05 ± 0.04 | addition |

# C[Si]1(O)CC1.O=C(Cl)OCF

| product | barrier (eV) | reaction energy (eV) | kind |
|---|---|---|---|
| C[Si](O)(CCC(=O)Cl)OCF | 1.08 ± 0.04 | -3.19 ± 0.03 |  |
| C[Si]1(OC(O)(Cl)OCF)CC1 | 1.89 ± 0.03 | 0.00 ± 0.03 | addition |
| C[Si]1(OC(=O)Cl)CC1.OCF | 2.08 ± 0.03 | 0.08 ± 0.03 |  |

# C[C@@]12O[C@@H]1C[C@H]2N=O

| product | barrier (eV) | reaction energy (eV) | kind |
|---|---|---|---|
| C=C1OC1C/C=N/O | 1.64 ± 0.02 | -0.50 ± 0.02 |  |
| CC1=C(N=O)CC1O | 2.50 ± 0.02 | -0.58 ± 0.02 |  |
| C[C@@]12O[C@@H]1C/C2=N\O | 2.77 ± 0.03 | -0.64 ± 0.02 | [1,3] hydrogen shift |
| C=C1[C@H](O)C[C@H]1N=O | 2.82 ± 0.02 | -0.41 ± 0.03 |  |

# CNCC(C)S

| product | barrier (eV) | reaction energy (eV) | kind |
|---|---|---|---|
| CNC(C)CS | 2.89 ± 0.02 | -0.01 ± 0.02 |  |
| C/C=C/NC.S | 3.09 ± 0.02 | 0.80 ± 0.02 | loss of hydrogen sulfide |
| CSC(C)CN | 3.10 ± 0.02 | -0.21 ± 0.02 |  |
| C=CCNC.S | 3.20 ± 0.02 | 1.04 ± 0.02 | loss of hydrogen sulfide |
| C=NC.CCS | 3.85 ± 0.02 | 0.91 ± 0.02 |  |
| CNCCCS | 4.13 ± 0.02 | 0.14 ± 0.02 |  |
| CC=S.CNC | 4.44 ± 0.02 | 1.08 ± 0.02 | loss of dimethylamine |

# CCC1=NC(=C=S)CCC1

| product | barrier (eV) | reaction energy (eV) | kind |
|---|---|---|---|
| CCC12CCCC(=N1)C2=S | 2.47 ± 0.03 | 1.80 ± 0.03 | ring closure (ring of 4) |
| CCC1=CCCC(C=S)=N1 | 2.83 ± 0.03 | -0.27 ± 0.03 | [1,5] hydrogen shift |
| CCC1CCC=C(C#[S+])[N-]1 | 2.94 ± 0.03 | 2.03 ± 0.09 | hydrogen shift |
| CC[C@@H]1[C@H]2CCC(=C=S)N12 | 3.02 ± 0.09 | 1.07 ± 0.03 |  |

# CP([SiH3])C(=C=C=O)CCN

| product | barrier (eV) | reaction energy (eV) | kind |
|---|---|---|---|
| C=C(C=C=O)P(C)[SiH3].C=N | 1.75 ± 0.03 | 0.61 ± 0.03 |  |
| CP([SiH3])C1(C=C=O)CCN1 | 2.14 ± 0.03 | 0.04 ± 0.03 |  |
| C/P=C(/C#CO[SiH3])CCN | 2.15 ± 0.03 | 0.09 ± 0.03 | [1,5] shift of a group |
| CP1[SiH2]C(C=O)=C1CCN | 2.18 ± 0.03 | -1.03 ± 0.03 |  |
| CP([SiH3])C1=CC(=O)NCC1 | 2.61 ± 0.03 | -2.11 ± 0.03 |  |